Ring closure (ring of 4), calculated (electronic energies, gas phase; machine-learned potential)

(barrier; eV)
CCCC(=C=CN=O)NC | CCC/C(NC)=C1/C=NO1 | 1.41 ± 0.03
C=CC(=N)Cl | ClC1=CCN1 | 2.29 ± 0.02
C/C=C(/CS)N=C=O | CC1C(=O)N=C1CS | 2.09 ± 0.02
C/C=C(C)\N=C\P | CC1=N[C@H](P)[C@@H]1C | 1.74 ± 0.02
C/C=C(Cl)/C=C/N(C)OC | CON(C)[C@H]1C=C(Cl)[C@@H]1C | 1.64 ± 0.03
C=CC=C=C(C)CN(C)O | C/C(CN(C)O)=C1\C=CC1 | 1.70 ± 0.03
BOC=C | [BH2-]1CC=[O+]1 | 1.25 ± 0.01
C=C(C)/N=C(\F)P(N)[SiH3] | CC1=NC(F)(P(N)[SiH3])C1 | 2.08 ± 0.03
CO/C(C)=C/C(=O)F | COC1(C)C=C(F)O1 | 2.03 ± 0.02
C=N/C(C)=C(/C#N)N=O | C=NC1(C)ON=C1C#N | 1.17 ± 0.03
C=C=C/C=N/SC | C=C1C=CN1SC | 1.45 ± 0.02
C=C=NC(=S)C(=C)Cl | C=C=NC1=C(Cl)CS1 | 1.40 ± 0.02